Substituent effects on [R]COC(=O)OC with silane (addition), calculated (gas phase, electronic energies; relative to separate molecules; closed-shell steps only; lowest routes found; machine-learned potential, ±0.7 kcal/mol)

R = cyclobutyl: COC(=O)OCC1CCC1.[SiH4] → COC(O)([SiH3])OCC1CCC1

| R | barrier relative to R = H (kcal/mol) | reaction energy (kcal/mol) |
|---|---|---|
| 2-furyl | +3 | +11 |
| trimethylsilyl | -2 | +9 |
| H | 0 | +11 |
| 2-thienyl | +1 | +11 |
| cyclopropyl | 0 | +10 |
| methoxy | -1 | +8 |
| methylthio | +2 | +9 |
| cyclobutyl | 0 | +11 |
| dimethylphosphino | +1 | +10 |
(R = H: 69 kcal/mol)